[4+2] cycloaddition: 25 computed examples (gas phase, electronic energies; relative to separate molecules; machine-learned potential)

(reaction energy, barrier; kcal/mol)
CC(=O)C1=CC1.c1ccoc1 | CC(=O)[C@]12C[C@H]1[C@@H]1C=C[C@H]2O1 | -38.4 ± 0.5 | 10.4 ± 0.4
C=CC=C.FC(F)C1=CC1 | FC(F)[C@]12CC=CC[C@H]1C2 | -75.1 ± 0.7 | 12.3 ± 0.7
ClC1=CC1.c1ccoc1 | Cl[C@]12C[C@H]1[C@H]1C=C[C@@H]2O1 | -30.8 ± 0.6 | 14.4 ± 0.6
CC(=O)C1=CC1.Nc1ccccc1 | CC(=O)[C@]12C[C@H]1[C@@H]1C=C[C@@]2(N)C=C1 | -20.3 ± 0.9 | 14.5 ± 0.9
FC(F)(F)C1=CC1.c1ccncc1 | FC(F)(F)[C@]12C[C@H]1[C@@H]1C=C[C@H]2C=N1 | -32.8 ± 0.9 | 15.5 ± 0.9
C=CC(=C)C.OCC1=CC1 | CC1=CC[C@H]2C[C@@]2(CO)C1 | -70.1 ± 0.4 | 15.6 ± 0.4
C=CC(=C)C.ClC1=CC1 | CC1=CC[C@H]2C[C@@]2(Cl)C1 | -73.7 ± 0.6 | 15.8 ± 0.6
C=C/C=C/OC.ClCC1=CC1 | CO[C@H]1C=CC[C@@H]2C[C@@]21CCl | -67.5 ± 0.8 | 15.8 ± 0.8
C1=C(C2CCC2)C1.c1ccoc1 | C1=C[C@@H]2O[C@H]1[C@]1(C3CCC3)C[C@H]21 | -28.9 ± 0.5 | 16.1 ± 0.5
C=CC(=C)OC.CC#CC1=CC1 | CC#C[C@]12CC=C(OC)C[C@H]1C2 | -68.0 ± 0.5 | 16.4 ± 0.5
C=CC(=C)OC.FC1=CC1 | COC1=CC[C@]2(F)C[C@@H]2C1 | -77.2 ± 0.7 | 17.5 ± 0.7
NC(=O)C1=CC1.c1ccncc1 | NC(=O)[C@]12C[C@H]1[C@@H]1C=C[C@H]2N=C1 | -29.6 ± 0.8 | 17.6 ± 0.8
C=CC=C=C=S.C=CN=C(O)O | OC(O)=NC1CC=CC(=C=S)C1 | -52.1 ± 0.8 | 19.9 ± 0.8
CC1=CC1.c1cc[nH]c1 | C[C@]12C[C@H]1[C@H]1C=C[C@@H]2N1 | -20.3 ± 0.6 | 20.0 ± 0.7
C=C(C)C1=CC1.C=CC(=C)C | C=C(C)[C@H]1CC(C)=C2C[C@@H]2C1 | -38.9 ± 0.4 | 21.5 ± 0.5
OC1=CC1.c1ccncc1 | O[C@]12C[C@H]1[C@H]1C=C[C@@H]2N=C1 | -26.7 ± 0.7 | 22.1 ± 0.8
C1=C(c2ccccc2)C1.Nc1ccccc1 | NC1=C[C@H]2C=C[C@@H]1[C@@H]1C[C@]21c1ccccc1 | -17.1 ± 1.1 | 22.3 ± 1.1
C=C(C)C1=CC1.Nc1ccccc1 | C=C(C)[C@]12C[C@H]1[C@@H]1C=C[C@@]2(N)C=C1 | -11.4 ± 0.9 | 22.7 ± 0.9
ClC1=CC1.Oc1ccccc1 | O[C@@]12C=C[C@@H](C=C1)[C@]1(Cl)C[C@H]21 | -20.4 ± 0.8 | 22.9 ± 0.8
C=CC(=C)C.C=CCC1=CC1 | CC1=CCC(CC2=CC2)CC1 | -45.0 ± 0.4 | 25.6 ± 0.5
C1=C(c2ccco2)C1.C=[N+]=[N-] | C=[N+]1[N-][C@]2(C3=CC3)C=C[C@H]1O2 | +22.1 ± 0.8 | 36.1 ± 0.8
C#N.CC(=O)C1=CC1 | CC1=C2CC2N=CO1 | -14.2 ± 0.6 | 39.6 ± 0.6
O=C(O)C1=CC1.c1cc[nH]c1 | O[C@]1(C2=CC2)O[C@@H]2C=C[C@H]1N2 | +28.2 ± 0.8 | 40.0 ± 0.8
C=CC(=C)C.O=C(O)C1=CC1 | CC1=CCC(O)(C2=CC2)OC1 | -9.5 ± 0.5 | 40.6 ± 0.4
C1=C(c2ccncc2)C1.C1=CCC=C1 | C1=C[C@H]2[C@@H](C1)N1C=CC2(C2=CC2)C=C1 | +19.0 ± 1.0 | 42.6 ± 1.0